Computed reactions, easiest found (electronic energies, gas phase; products apart)

Reactant: CC(C)N(C)OC(O)[SiH3]
Product: CC(C)N(C)OC[SiH2]O
Barrier: 42.1 ± 0.6 kcal/mol
Reaction energy: -35.9 ± 0.6 kcal/mol

Reactant: CC(C)N(C)OC(O)[SiH3]
Product: CC(C)N(C)O.O=C[SiH3]
Barrier: 50.0 ± 0.6 kcal/mol
Reaction energy: 19.3 ± 0.6 kcal/mol

Reactant: CC(C)N(C)OC(O)[SiH3]
Product: CC(C)N(C)OC=[SiH2].O
Barrier: 66.5 ± 0.6 kcal/mol
Reaction energy: 35.6 ± 0.6 kcal/mol

Reactant: CC(C)N(C)OC(O)[SiH3]
Product: CC(C)N(C)O.OC=[SiH2]
Barrier: 66.7 ± 0.7 kcal/mol
Reaction energy: 42.1 ± 0.6 kcal/mol

Reactant: CC#C/N=N/SSCC
Product: CC#CNN=S.CC=S
Barrier: 43.0 ± 0.6 kcal/mol
Reaction energy: 30.8 ± 0.6 kcal/mol

Reactant: CC#C/N=N/SSCC
Product: C=C=C=NNSSCC
Barrier: 68.2 ± 0.6 kcal/mol
Reaction energy: 5.8 ± 0.6 kcal/mol

Reactant: CC#C/N=N/SSCC
Product: C=C.CC#C/N=N/SS
Barrier: 75.6 ± 0.6 kcal/mol
Reaction energy: 28.6 ± 0.6 kcal/mol

Reactant: C[C@H](F)O[C@](C)(O)CN(C)N
Product: C=COC(C)(O)CN(C)N.F
Barrier: 46.8 ± 0.8 kcal/mol
Reaction energy: 22.8 ± 0.8 kcal/mol

Reactant: C[C@H](F)O[C@](C)(O)CN(C)N
Product: CC(=O)CN(C)N.CC(O)F
Barrier: 54.0 ± 0.8 kcal/mol
Reaction energy: 12.1 ± 0.8 kcal/mol

Reactant: C[C@H](F)O[C@](C)(O)CN(C)N
Product: C=C(O)CN(C)N.CC(O)F
Barrier: 73.8 ± 0.8 kcal/mol
Reaction energy: 21.2 ± 0.8 kcal/mol

Reactant: C[C@H](F)O[C@](C)(O)CN(C)N
Product: C=CF.CN(N)CC(C)(O)O
Barrier: 85.0 ± 0.8 kcal/mol
Reaction energy: 27.2 ± 0.8 kcal/mol

Reactant: C[C@H](F)O[C@](C)(O)CN(C)N
Product: C.CC(F)OC(=O)CN(C)N
Barrier: 91.6 ± 0.8 kcal/mol
Reaction energy: 4.1 ± 0.8 kcal/mol

Reactant: CCC[C@]1(N)C[C@H]1O
Product: C=CC(=N)CCC.O
Barrier: 47.0 ± 0.6 kcal/mol
Reaction energy: -3.0 ± 0.6 kcal/mol

Reactant: CCC[C@]1(N)C[C@H]1O
Product: CCCC(=N)C(C)O
Barrier: 49.3 ± 0.6 kcal/mol
Reaction energy: -18.1 ± 0.6 kcal/mol

Reactant: CCC[C@]1(N)C[C@H]1O
Product: C=C(O)C(N)CCC
Barrier: 56.6 ± 0.6 kcal/mol
Reaction energy: -13.3 ± 0.6 kcal/mol

Reactant: CCC[C@]1(N)C[C@H]1O
Product: CCC/C(N)=C(\C)O
Barrier: 63.1 ± 0.6 kcal/mol
Reaction energy: -16.5 ± 0.6 kcal/mol

Reactant: CCC[C@]1(N)C[C@H]1O
Product: CCC[C@]1([NH3+])[CH-][C@H]1O
Barrier: 66.7 ± 0.6 kcal/mol
Reaction energy: 59.5 ± 0.6 kcal/mol

Reactant: CCC[C@]1(N)C[C@H]1O
Product: CCCC1(N)C=C1.O
Barrier: 85.6 ± 0.6 kcal/mol
Reaction energy: 36.4 ± 0.6 kcal/mol

Reactant: N#CC(=S)/C=C\Br
Product: N#CC1=CC(Br)S1
Barrier: 36.6 ± 2.1 kcal/mol
Reaction energy: 0.4 ± 0.5 kcal/mol

Reactant: N#CC(=S)/C=C\Br
Product: [C-]#[N+]C(Br)C=C=S
Barrier: 81.5 ± 0.5 kcal/mol
Reaction energy: 24.7 ± 0.5 kcal/mol

Reactant: C/C(Br)=C(\C)SN(C)O
Product: CC(=S)C(C)Br.CN=O
Barrier: 33.5 ± 0.6 kcal/mol
Reaction energy: 11.8 ± 0.6 kcal/mol